Reactions found by calculation (gas phase, electronic energies; reactants and products apart; from a machine-learned potential)

C=C(O)[NH:1]/C=[N:2]/N>>C=C(O)/[N:1]=C/[NH:2]N
broken N1-H3; formed N2-H3
activation energy 50.3 ± 0.5 kcal/mol; energy change +0.5 ± 0.5 kcal/mol

N/N=C/NC(=[CH2:1])[OH:2]>>N/N=C/NC([CH3:1])=[O:2]
broken O2-H3; formed C1-H3
activation energy 51.7 ± 0.5 kcal/mol; energy change -17.8 ± 0.5 kcal/mol

C=[C:1]([OH:2])[NH:3]/C=N/N>>C=[C:1]=[N:3]/C=N/N.[OH2:2]
broken C1-O2, N3-H4; formed O2-H4
activation energy 62.2 ± 0.5 kcal/mol; energy change +29.6 ± 0.5 kcal/mol

C=C(O)[NH:1]/[CH:2]=N/N>>C=C(O)[N-:1][CH2:2]N=[NH2+]
broken N1-H3; formed C2-H3
activation energy 77.5 ± 0.5 kcal/mol; energy change +48.8 ± 2.1 kcal/mol

CC(=N)[C@@H](C)[C@H]([NH2:1])[SH:2]>>CC(=N)[C@@H](C)[C@H]([NH3+:1])[S-:2]
broken S2-H3; formed N1-H3
activation energy 30.7 ± 0.6 kcal/mol; energy change +12.5 ± 0.6 kcal/mol

CC(=[NH:1])[C@@H:2](C)[C@H](N)S>>C/C([NH2:1])=[C:2](/C)C(N)S
broken C2-H3; formed N1-H3
activation energy 67.8 ± 0.6 kcal/mol; energy change +2.7 ± 0.6 kcal/mol

C[C@@H]([C@H](N)[SH:3])[C:1](C)=[NH:2]>>C[C@H]1[C@H](N)[S:3][NH:2][C@@H:1]1C
broken S3-H4; formed C1-H4, N2-S3
activation energy 81.0 ± 0.6 kcal/mol; energy change -1.8 ± 0.6 kcal/mol

C[C@@H]([C@H](N)[SH:3])[C:2](=N)[CH3:1]>>C[C@H]1[C@H](N)[S:3][C:2]1=N.[CH4:1]
broken C1-C2, S3-H4; formed C1-H4, C2-S3
activation energy 84.4 ± 0.6 kcal/mol; energy change +9.9 ± 0.6 kcal/mol

CC1C(=[S:4])[NH:3]1.CN[C:1]1=[CH:2]N1C>>CN[C@H:1]1N(C)[C@@H:2]1[S:4]C1=[N:3][C@@H]1C
broken N3-H5; formed C1-H5, C2-S4
activation energy 15.7 ± 0.8 kcal/mol; energy change -54.4 ± 0.8 kcal/mol

C/C=C(/C)C(C#C[NH2:2])=[O:1]>>C/C=C(/C)C(=C=C=[NH:2])[OH:1]
broken N2-H3; formed O1-H3
activation energy 43.5 ± 0.6 kcal/mol; energy change +5.8 ± 0.6 kcal/mol

C/[CH:1]=[C:2](/C)C(=O)[C:3]#CN>>C[C@@H:1]1[C@@:2]2(C)C(=O)[C@@:3]12[C]N
formed C1-C3, C2-C3
activation energy 53.9 ± 0.6 kcal/mol; energy change +37.6 ± 0.6 kcal/mol

C/C=C(/C)C(=O)[C:1]#C[NH2:2]>>C/C=C(/C)C(=O)[CH:1]=C=[NH:2]
broken N2-H3; formed C1-H3
activation energy 73.8 ± 0.6 kcal/mol; energy change -15.2 ± 0.6 kcal/mol